Lowest calculated barriers found (electronic energies, gas phase; relative to separate molecules; from a machine-learned potential, ±0.04 eV)

From CNC(F)N=O.SNC1=CCN1

| product | barrier (eV) | reaction energy (eV) |
|---|---|---|
| CN[C@H](F)NO[C@@H]1CN=C1NS | 0.92 | -1.66 |